Lowest calculated barriers found (electronic energies, gas phase; closed-shell steps only; machine-learned potential)

NC[C@H]1[C@@H]2[C@H](Cc3ccccc3)[C@H]12
- NC/C=C\C=C\Cc1ccccc1: barrier 61.0 ± 2.2 kcal/mol, reaction energy -27.4 ± 0.9 kcal/mol
- NCC1C=C1CCc1ccccc1: barrier 127.5 ± 2.2 kcal/mol, reaction energy +4.3 ± 0.9 kcal/mol